Computed barriers for different R in [R]C1CS1 with methoxide (gas phase, no zero-point energy; relative to the pair in contact; lowest routes found; ±0.6 kcal/mol)

R = aminomethyl: C[O-].NCC1CS1 → COC(CN)C[S-]

R,barrier / kcal/mol,reaction energy / kcal/mol
methylsulfinyl,11.9,-30.3
oxiranyl,8.0,-29.9
cyclobutyl,8.2,-32.5
isopropyl,9.9,-29.3
4-chlorophenyl,6.8,-28.0
aminomethyl,9.9,-25.4
nitro,0.4,-39.5
cyclopropyl,3.7,-32.4
isopropenyl,3.7,-29.5
4-aminophenyl,6.7,-29.7
chloromethyl,5.2,-33.0
vinyl,4.2,-30.5